Reactions found by calculation (gas phase, no zero-point energy; products apart; closed-shell steps only; machine-learned potential, ±0.8 kcal/mol)

reactant: F[C:3](F)([O:2][c:1]1ccccc1)[F:4]
product: F[C:3](F)=[O:2].c1cc[c:1]([F:4])cc1
bonds: broken C1–O2, C3–F4; formed C1–F4
barrier: 74.1 kcal/mol
reaction energy: 9.8 kcal/mol

reactant: FC(F)(F)[O:3][c:2]1cccc[cH:1]1
product: FC(F)(F)[OH:3].c1cc[c:2]#[c:1]c1
bonds: broken C1–H4, C2–O3; formed O3–H4
barrier: 98.5 kcal/mol
reaction energy: 75.1 kcal/mol

reactant: FC(F)(F)O[c:3]1cc[cH:4][cH:1][cH:2]1
product: FC(F)(F)O[C@@:3]12C=C[C@H:4]3[C@@H:1]1[C@@H:2]23
bonds: formed C1–C3, C2–C4
barrier: 105.2 kcal/mol
reaction energy: 74.8 kcal/mol

reactant: FC(F)(F)Oc1[cH:1]ccc[cH:2]1
product: FC(F)(F)OC1=[C:1]=CC=C[CH2:2]1
bonds: broken C1–H3; formed C2–H3
barrier: 108.5 kcal/mol
reaction energy: 74.5 kcal/mol